Computed reactions, easiest found (gas phase, electronic energies; products apart; closed-shell steps only)

CNC(=O)CPC(O)O

| product | barrier (kcal/mol) | reaction energy (kcal/mol) |
|---|---|---|
| C/N=C(/O)CPC(O)O | 47 ± 1 | 17 ± 1 |
| CNC(=O)CPC=O.O | 52 ± 1 | 11 ± 1 |
| CNC(=O)C/P=C\O.O | 62 ± 1 | 9 ± 1 |
| CNC(=O)C[PH](O)=CO | 63 ± 1 | 19 ± 1 |
| CNC(=O)C/P=C/O.O | 64 ± 1 | 19 ± 1 |
| CN=C=O.CPC(O)O | 89 ± 1 | 22 ± 1 |

C/C(O)=C(\O)C(=O)Cl

| product | barrier (kcal/mol) | reaction energy (kcal/mol) |
|---|---|---|
| CC(=O)/C(O)=C(\O)Cl | 9 ± 1 | 6 ± 1 |

CCC1=CC[C@@](O)([C@@H](C)F)C1

| product | barrier (kcal/mol) | reaction energy (kcal/mol) |
|---|---|---|
| C=C(CC)CCC(=O)C(C)F | 69 ± 1 | 9 ± 1 |
| C=C[C@H](CC)CC(=O)[C@@H](C)F | 70 ± 1 | 11 ± 1 |
| C/C=C(/CC)CC(=O)C(C)F | 85 ± 1 | 8 ± 1 |

O=C1CC(F)COC1=S

| product | barrier (kcal/mol) | reaction energy (kcal/mol) |
|---|---|---|
| F.O=C1C=CCOC1=S | 58 ± 1 | 10 ± 1 |
| F.O=C1CC=COC1=S | 64 ± 1 | 10 ± 1 |
| C=C(F)CC(=O)C(=O)S | 66 ± 1 | -3 ± 1 |
| OC1=CC(F)COC1=S | 70 ± 1 | -5 ± 1 |
| O=CC(F)CC(=O)C=S | 70 ± 1 | 8 ± 1 |
| O=CC(F)CC(O)=C=S | 80 ± 1 | 26 ± 1 |
| C=C(F)CC(=O)C(O)=S | 81 ± 2 | -1 ± 1 |
| C=C(F)COC(=S)C=O | 82 ± 1 | 16 ± 1 |